Calculated start, saddle point and product (gas phase, no zero-point energy; ±0.7 kcal/mol)

C[C@H]1PC[C@@H]2C(=C=O)[C@]12O → C[C@H]1PC[C@H](C=C=O)C1=O

19
reactant, positions in Å
C 2.008 0.646 0.619
C 0.685 0.892 -0.101
P 0.563 0.059 -1.775
C -0.114 -1.520 -1.017
C -0.882 -1.059 0.196
C -1.795 0.125 0.035
C -2.506 0.720 -0.877
O -3.227 1.269 -1.604
C -0.463 0.300 0.686
O -0.427 0.628 2.039
H 2.182 -0.424 0.744
H 2.003 1.107 1.605
H 2.835 1.058 0.045
H 0.524 1.964 -0.229
H 1.914 -0.352 -1.862
H 0.686 -2.195 -0.715
H -0.748 -2.039 -1.735
H -1.189 -1.792 0.934
H -1.317 0.525 2.385

19
transition state, 33.0 kcal/mol above the reactant
C 2.213 0.304 0.673
C 0.960 0.955 0.066
P 0.574 0.345 -1.682
C -0.149 -1.230 -0.973
C -0.867 -0.799 0.313
C -2.253 -0.227 0.196
C -2.827 0.297 -0.837
O -3.495 0.770 -1.686
C -0.236 0.474 0.776
O -0.822 1.159 1.679
H 2.148 -0.783 0.644
H 2.347 0.616 1.709
H 3.087 0.609 0.103
H 1.022 2.040 0.117
H 1.873 -0.149 -1.946
H 0.632 -1.959 -0.762
H -0.857 -1.672 -1.669
H -0.821 -1.576 1.081
H -1.795 0.745 1.569

19
product, -28.2 kcal/mol relative to the reactant
C 2.126 1.654 0.224
C 0.968 0.779 -0.207
P 1.334 -0.594 -1.405
C -0.352 -1.310 -1.055
C -0.716 -0.988 0.404
C -2.101 -0.419 0.610
C -2.843 0.013 -0.384
O -3.491 0.391 -1.276
C 0.300 0.035 0.923
O 0.567 0.176 2.089
H 2.920 1.048 0.657
H 1.797 2.356 0.988
H 2.532 2.212 -0.616
H 0.191 1.366 -0.714
H 2.040 -1.403 -0.479
H -0.380 -2.378 -1.253
H -1.035 -0.835 -1.762
H -0.617 -1.880 1.022
H -2.503 -0.311 1.605

Changing bonds at start, saddle and product (Å; atoms numbered as listed): C6-C9 1.49, 2.21, 2.46; O10-H19 0.96, 1.06, 3.15; C6-H19 2.43, 1.74, 1.08


NSC(O)CC(=O)CO → C=C(O)CO.NSC=O

18
reactant, positions in Å
N 3.771 0.399 0.644
S 2.438 -0.617 0.826
C 1.081 0.353 0.145
O 1.395 0.673 -1.195
C -0.181 -0.483 0.248
C -1.384 0.241 -0.302
O -1.309 1.328 -0.837
C -2.745 -0.412 -0.130
O -2.699 -1.778 0.218
H 3.889 0.669 -0.323
H 3.715 1.220 1.229
H 0.975 1.270 0.733
H 0.699 1.273 -1.487
H -0.395 -0.772 1.280
H -0.052 -1.416 -0.306
H -3.235 0.106 0.696
H -3.330 -0.220 -1.030
H -2.539 -2.296 -0.572

18
transition state, 38.6 kcal/mol above the reactant
N 3.741 0.289 0.584
S 2.415 -0.753 0.619
C 1.039 0.392 0.233
O 1.183 1.171 -0.757
C -0.211 -1.041 -0.287
C -1.210 -0.161 -0.677
O -1.006 0.678 -1.646
C -2.481 0.061 0.091
O -2.780 -0.951 1.019
H 3.827 0.736 -0.319
H 3.710 0.985 1.315
H 0.532 0.763 1.134
H 0.006 0.972 -1.537
H -0.409 -1.693 0.553
H 0.461 -1.401 -1.050
H -2.363 0.989 0.655
H -3.283 0.227 -0.634
H -3.075 -1.729 0.543

18
product, 10.9 kcal/mol relative to the reactant
N 4.466 0.649 0.432
S 3.286 0.493 1.619
C 1.797 0.747 0.748
O 1.733 0.982 -0.440
C -0.776 -1.307 -0.522
C -1.503 -0.195 -0.400
O -1.065 1.064 -0.659
C -2.937 -0.153 0.043
O -3.532 -1.422 0.184
H 4.325 -0.028 -0.307
H 4.454 1.577 0.029
H 0.905 0.658 1.386
H -0.110 1.049 -0.829
H -1.207 -2.257 -0.250
H 0.241 -1.275 -0.882
H -2.995 0.329 1.019
H -3.486 0.480 -0.661
H -3.500 -1.854 -0.672

Bond lengths, start to saddle to product (Å; atoms in order): C3-C5 1.52, 1.97, 3.53; O4-H13 0.96, 1.43, 1.89; O7-H13 2.11, 1.06, 0.97


CC(=N)N(O)CC(=O)C#N → CC(=N)/N=C\C(=O)C#N.O (loss of water)

17
reactant, positions in Å
C 0.842 -1.089 -1.404
C 0.860 0.345 -0.971
N 0.967 1.379 -1.713
N 0.818 0.570 0.396
O 0.625 1.929 0.716
C -0.014 -0.216 1.258
C -1.497 -0.103 0.945
O -1.943 0.269 -0.105
C -2.387 -0.547 2.039
N -3.029 -0.930 2.924
H 1.498 -1.698 -0.784
H 1.176 -1.160 -2.435
H -0.170 -1.490 -1.344
H 1.062 1.135 -2.690
H 0.670 2.342 -0.174
H 0.163 0.097 2.285
H 0.262 -1.269 1.188

17
transition state, 50.0 kcal/mol above the reactant
C 0.720 -1.038 -1.575
C 0.794 0.307 -0.934
N 0.790 1.458 -1.475
N 1.006 0.276 0.462
O 0.987 1.730 0.914
C -0.016 -0.206 1.351
C -1.354 -0.402 0.879
O -1.818 -0.095 -0.209
C -2.245 -0.991 1.910
N -2.940 -1.465 2.704
H 1.474 -1.698 -1.152
H 0.884 -0.942 -2.645
H -0.265 -1.465 -1.406
H 0.697 1.431 -2.482
H 0.745 2.182 0.032
H 0.107 1.274 1.572
H 0.335 -0.794 2.186

17
product, -24.9 kcal/mol relative to the reactant
C 0.810 -1.297 -2.036
C 0.885 -0.251 -0.969
N 0.899 1.014 -1.117
N 1.092 -0.771 0.323
O -0.011 1.991 1.390
C 0.189 -0.775 1.207
C -1.240 -0.365 0.959
O -1.752 -0.386 -0.130
C -2.020 -0.036 2.163
N -2.636 0.157 3.122
H 1.692 -1.932 -1.994
H 0.739 -0.833 -3.016
H -0.066 -1.921 -1.870
H 0.832 1.256 -2.100
H 0.394 1.941 0.507
H -0.339 2.886 1.486
H 0.430 -1.115 2.210

Changing bonds at start, saddle and product (Å; atoms numbered as listed): N4-O5 1.41, 1.52, 3.16; C6-H16 1.09, 1.50, 3.71; O5-H16 2.46, 1.19, 0.96